Isomers, calculated energies in kcal/mol (electronic energies, gas phase; best shapes found; machine-learned potential)

CC(=O)C#CC(=O)CC=O < CC(=O)C#CC(=O)/C=C/O < CC1=C=C2C(=O)[C@@H](O1)[C@H]2O
0.0, 0.2 ± 0.4, 55.1 ± 0.5

---

C=C/C=C/C=N\Br < C=C/C=C\C=N/Br < Br/N=C\C1C=CC1
0.0, 2.0 ± 0.5, 15.5 ± 0.5

---

C[SiH](Cl)/C=C/O < C=C[SiH](Cl)CO < C/[Si](Cl)=C/CO < OC[C@@H]1C[Si@@H]1Cl
0.0, 16.9 ± 0.4, 29.4 ± 0.4, 30.6 ± 0.4

---

CPNC(C)(O)C=N < CNC(O)(C=N)PC < CPC(C)(C=N)NO < CP1[C@@H](N)[C@@]1(C)NO
0.0, 11.7 ± 0.6, 43.0 ± 0.6, 43.8 ± 0.6

---

CC[C@@]1(C)OCSC[C@@H]1C < CCC(C)(OC=S)C(C)C < C/C=C(\C)C(C)CSCO
0.0, 7.2 ± 0.7, 12.6 ± 0.7

---

C=C=C(N)C(N)=O < C=C=C1NC1(N)O < C=C=[C-]/[NH+]=C(/N)O < C=C=[C-]/[NH+]=C(\N)O < C=C=C([NH-])C(=[NH2+])O
0.0, 50.4 ± 0.5, 54.4 ± 0.5, 59.3 ± 0.5, 65.8 ± 2.1

---

CC1(S)PCCS1 < C/C(S)=P/CCS ≈ CC(=S)PCCS < C/C(S)=P\CCS < C=CPC(C)(S)S
0.0, 15.7 ± 0.5, 15.7 ± 0.5, 18.0 ± 0.5, 22.0 ± 0.5

---

C=C(OCC#N)P(C)O < C=C=NCC(=O)P(C)O < C=C=NOC(=C)P(C)O
0.0, 8.1 ± 0.6, 54.5 ± 0.6

---

COC1=NSC(C)=CC1C < COC1=C(C)CC(C)=S=N1 < COC1N=[S+][C-](C)C=C1C < C=C1SN[C@]2(OC)[C@H](C)[C@H]12 < COC1=C(C)C=C(C)[SH+][N-]1
0.0, 28.8 ± 0.7, 29.7 ± 0.7, 32.6 ± 0.7, 37.0 ± 0.7

---

O=C(F)/C=C/O < O=C(O)/C=C/F < O=C/C=C(/O)F < O=C=CC(O)F
0.0, 0.4 ± 0.4, 15.3 ± 0.4, 18.1 ± 0.4